Addition, calculated (gas phase, electronic energies; relative to separate molecules; closed-shell steps only)

(barrier, reaction energy; kcal/mol)
F.N#COC(F)(F)F → N=C(F)OC(F)(F)F: 43.5 ± 0.6, -21.6 ± 0.6
F.N#CCN → N=C(F)CN: 44.8 ± 0.3, -5.5 ± 0.4
N#Cc1ccco1.c1ccncc1 → N#CC1(c2ccncc2)C=CCO1: 59.4 ± 0.9, -1.9 ± 0.9
CC(=O)O.N#CN → CC(=O)OC(=N)N: 16.0 ± 0.5, -11.5 ± 0.5
C=CO.N#CC1CC1 → OCCN=C=C1CC1: 59.3 ± 0.6, 20.1 ± 0.6
C=CO.N#Cc1ccc(Cl)cc1 → N#C[C@@H]1C=CC(Cl)=C[C@H]1CC=O: 45.7 ± 0.8, 4.9 ± 0.8
C=CC(=C)OC.C=CCC#N → C=CC=C=NCC(C=C)OC: 54.7 ± 0.8, 10.8 ± 0.8
C=P.N#Cc1ccc(F)cc1 → C=P/N=C/c1ccc(F)cc1: 50.5 ± 0.8, -17.0 ± 0.8
N#Cc1ccncc1.S → N#CC1=CC=NCC1S: 62.9 ± 0.7, 11.1 ± 0.6
Cl.N#CCCl → N=C(Cl)CCl: 38.4 ± 0.3, -6.8 ± 0.3